[1,3] hydrogen shift, calculated reaction energy and barrier (gas phase, no zero-point energy; closed-shell steps only; from a machine-learned potential, ±3 kJ/mol)

(reaction energy, barrier; kJ/mol)
CN[C@H](F)[N+](=S)[BH2-][C@@H]1N[C@H]1Br → CN[C@H](F)N(S)B[C@@H]1N[C@H]1Br: -202, 80
COC[NH+]1CC1C(C)(C)C → C[OH+]CN1CC1C(C)(C)C: 128, 169
CC1NC(=O)C(=C=NN)O1 → CC1N=C(O)C(=C=NN)O1: 29, 221
C=CN(C(C)=N)C(=N)N → C=C[NH+](C(C)=N)C(=N)[NH-]: 170, 232
FCC(=S)SB[SiH3] → F/C=C(/S)SB[SiH3]: 16, 246
C=C(O)C12CN1CO2 → CC(=O)C12CN1CO2: -41, 248
C[Si](C)(C)CC(=N)CCCF → C[Si](C)(C)/C=C(\N)CCCF: 17, 256
NC(=O)C(O)C(=S)CO → NC(=O)C(O)/C(S)=C\O: -1, 276
CC1=CCC(F)=C(S)N1 → CC1=CCC(F)=C([SH2+])[N-]1: 272, 287
N/C=C1/CC(=O)CC1Cl → N=C[C@H]1CC(=O)C[C@@H]1Cl: 1, 289
CC(=O)C/C(N)=C(\C)Cl → C=C(O)C/C(N)=C(\C)Cl: 50, 296
CC1N=NCOC1=O → CC1=C(O)OCN=N1: 55, 299
C[C@H](C(=O)C(=O)F)[C@@H]1CO1 → C/C(=C(\O)C(=O)F)C1CO1: 6, 313
CC1=NCCN1CN → C=C1[N-]CC[NH+]1CN: 206, 323
CC/C(C)=C(N)\C=C\CO → CC/C(C)=C([NH3+])\[C-]=C\CO: 313, 327
CC1(C)[SiH2]CC(O)C1=O → CC1(C)[SiH2]CC(O)=C1O: 27, 331